Calculated relative energies of isomers, kcal/mol (electronic energies, gas phase; best shapes found; ±0.7 kcal/mol)

isomer,energy
O=C/C=C/N=C\Cl,0.0
O=C/C=N\C=C\Cl,11.5
O=C[C@H]1[C@H]2[C@@H](Cl)N21,34.8
O/C=C1\[C@H]2[C@@H](Cl)N12,54.3

isomer,energy
N#CC1(P)CC[SiH2]C1,0.0
CC[SiH2]CC(=P)C#N,12.8
N=C1PC12CC[SiH2]C2,24.2
P[C@]12[C]N[Si@H](CC1)C2,25.4
N=C1[C@H]2[SiH2]CC[C@@]12P,31.0
C=C[SiH2]CC(P)=C=N,40.1

isomer,energy
CC(=O)O[C@H]1C[C@@H]2CC[C@H]1S2,0.0
CC(=O)O[C@H]1C=CCC[C@H]1S,11.2
CC(=O)O[C@@H]1C=C[C@H](S)CC1,11.2

isomer,energy
C/N=C(\CBr)C(C)=S,0.0
C=N/C(CBr)=C(\C)S,2.0
C=C(S)/C(CBr)=N/C,6.5
C=C1SC1(CBr)NC,12.6

isomer,energy
NCC1CN=C(CBr)C1=O,0.0
O=C1[C@H]2CNN(C2)[C@@H]1CBr,25.3
O=C(/C=C/Br)C1CNNC1,33.0
OC1=C(CBr)N2CC1CN2,39.7
O=CC(CBr)N1CC=CN1,41.0
O=C=C(CBr)N1CCCN1,45.8
OC1=C2CNN(C2)C1CBr,85.4
O=C1[C@@H]2[CH-]N([NH2+]C2)[C@@H]1CBr,90.1

isomer,energy
CP(C)[C@H]1CCC[C@@H]2S[C@H]12,0.0
CP(C)[C@H]1CCC=C[C@@H]1S,2.9
CP(C)CCC/C=C\C=S,18.4
C=CCCC(C=S)P(C)C,20.8

isomer,energy
CC1=NC(C)(O)CP1O,0.0
CC(=O)/N=C(/C)P(C)O,4.4
CC(=N)P(O)CC(C)=O,7.6
C[C@]12N[C@@](C)(O)CP1O2,20.3

isomer,energy
SC1=C[C@@H]2OCC[C@@H]2C1,0.0
C[C@H]1CCO[C@H]1C=C=S,21.3
C=C[C@H](C)[C@@H](O)C=C=S,30.8

isomer,energy
O=C=C(F)/C(F)=C\C(=O)Cl,0.0
O=C1C(F)=C(F)[C@]2(Cl)O[C@H]12,8.5
O=C=C(F)/C(F)=C(/Cl)C=O,12.0
O=C=C(F)[C@]1(F)[C@H]2O[C@]21Cl,71.7

isomer,energy
CC(=S)[C@]1(C)C[C@@H](C)CO1,0.0
C=C(C)CC(C)(S)C(C)=O,1.1
C=C1CO[C@](C)([C@H](C)S)C1,5.2
C=C(C)COC(C)C(C)=S,19.2
C=C(C)CO/C(C)=C(/C)S,21.3